Calculated reactions, lowest barriers found (gas phase, electronic energies; products apart; closed-shell steps only)

reaction, reaction energy, barrier (kcal/mol)
O=C1CN1CCl>>C=NCCl.[C-]#[O+],-15.2 ± 0.4,28.9 ± 0.4
O=C1CN1CCl>>ClC/N=C1/CO1,8.8 ± 0.4,41.0 ± 2.0
O=C1CN1CCl>>ClC/N=C1\CO1,6.5 ± 0.4,43.5 ± 2.1
O=C1CN1CCl>>CC(=O)/N=C/Cl,-30.1 ± 0.4,50.8 ± 2.0
CC#CCCCC>>C=C=CC.C=CC,26.7 ± 0.3,60.8 ± 0.3
CC#CCCCC>>C/C=C1\CC1CC,6.4 ± 0.3,105.3 ± 0.3
CC/C(N)=N/C(=O)Br>>NC1(/N=C(\O)Br)CC1,37.1 ± 0.6,62.6 ± 0.6
CC/C(N)=N/C(=O)Br>>C/C=C(/N)NC(=O)Br,9.3 ± 0.6,65.5 ± 0.6
CC[C@H](S)[C@@H](Cl)CN>>CC/C(S)=C\CN.Cl,20.2 ± 0.6,59.6 ± 0.6
CC[C@H](S)[C@@H](Cl)CN>>CCC(S)/C=C\N.Cl,14.2 ± 0.6,60.4 ± 0.6
CC[C@H](S)[C@@H](Cl)CN>>CCC(S)[C-](Cl)C[NH3+],59.5 ± 0.6,66.4 ± 0.6
CC[C@H](S)[C@@H](Cl)CN>>C=C(Cl)C(S)CC.N,16.4 ± 0.6,70.8 ± 0.6
CC[C@H](S)[C@@H](Cl)CN>>C/C=C/C(Cl)CN.S,21.5 ± 0.6,73.8 ± 0.6
CC[C@H](S)[C@@H](Cl)CN>>CC/C=C(/Cl)CN.S,22.1 ± 0.6,74.6 ± 0.6
CC[C@H](S)[C@@H](Cl)CN>>C/C=C\C(Cl)CN.S,21.6 ± 0.6,76.8 ± 2.1
CC[C@H](S)[C@@H](Cl)CN>>CC.NCC(Cl)C=S,24.4 ± 0.6,82.5 ± 0.6
CC[C@H](S)[C@@H](Cl)CN>>CCC=S.NCCCl,24.3 ± 0.6,88.4 ± 0.6
CC[C@H](S)[C@@H](Cl)CN>>CC[C@@H](CN)[C@@H](S)Cl,5.0 ± 0.6,93.6 ± 0.6
CC[C@H](S)[C@@H](Cl)CN>>C=N.CCC(S)CCl,24.5 ± 0.6,110.0 ± 0.6